Calculated reactions and barriers (gas phase, no zero-point energy; reactants and products apart; closed-shell steps only)

reactant: F/C(=C(\S)C=[CH2:1])[OH:2]
product: FC(/C(S)=C\[CH3:1])=[O:2]
bonds: broken O2–H3; formed C1–H3
barrier: 20.7 ± 0.5 kcal/mol
reaction energy: -20.6 ± 0.5 kcal/mol

reactant: O/[C:2](F)=C(/S)C=[CH2:1]
product: O[C:2]1(F)C(S)=C[CH2:1]1
bonds: formed C1–C2
barrier: 45.0 ± 0.5 kcal/mol
reaction energy: +2.6 ± 0.5 kcal/mol

reactant: F/C(=C(\S)C=[CH2:1])[OH:2]
product: FC(/C(S)=C/[CH3:1])=[O:2]
bonds: broken O2–H3; formed C1–H3
barrier: 51.2 ± 0.5 kcal/mol
reaction energy: -25.3 ± 0.5 kcal/mol

reactant: C=C/C(S)=[C:1](\[OH:2])[F:3]
product: C=CC(S)=[C:1]=[O:2].[FH:3]
bonds: broken C1–F3, O2–H4; formed F3–H4
barrier: 51.9 ± 0.5 kcal/mol
reaction energy: +7.4 ± 0.5 kcal/mol

reactant: O/[C:3](F)=C(\C=[CH2:1])[SH:2]
product: O[C:3]1(F)/C(=C\[CH3:1])[S:2]1
bonds: broken S2–H4; formed C1–H4, S2–C3
barrier: 62.6 ± 0.5 kcal/mol
reaction energy: +7.8 ± 0.5 kcal/mol

reactant: CC#C[C:1](CBr)([CH3:2])[N:3]=O
product: CC#C[C:1](CBr)=[CH2:2].O=[NH:3]
bonds: broken C1–N3, C2–H4; formed N3–H4
barrier: 46.0 ± 0.6 kcal/mol
reaction energy: +25.9 ± 0.6 kcal/mol

reactant: CC(CBr)([C:2]#C[CH3:1])[N:3]=[O:4]
product: CC1(CBr)[C:2](=C=[CH2:1])[N:3]1[OH:4]
bonds: broken C1–H5; formed C2–N3, O4–H5
barrier: 51.6 ± 0.6 kcal/mol
reaction energy: +17.5 ± 0.6 kcal/mol

reactant: C[C:1]#[C:2][C:3](C)(CBr)[N:4]=O
product: C[C:1]1=[C:2]([N:4]=O)[C:3]1(C)CBr
bonds: broken C3–N4; formed C1–C3, C2–N4
barrier: 68.3 ± 2.1 kcal/mol
reaction energy: +17.0 ± 0.6 kcal/mol

reactant: C/[CH:1]=C/C(=N)C[NH2:2]
product: C[CH:1]1C=C([NH-])C[NH2+:2]1
bonds: formed C1–N2
barrier: 44.4 ± 0.5 kcal/mol
reaction energy: +36.0 ± 0.5 kcal/mol

reactant: C/[CH:1]=C/C(CN)=[NH:2]
product: C[CH:1]1C=C(CN)[NH:2]1
bonds: formed C1–N2
barrier: 53.6 ± 0.5 kcal/mol
reaction energy: +19.3 ± 0.5 kcal/mol

reactant: C/C=C/[C:1](C[NH2:3])=[NH:2]
product: C/C=C/[C:1]1([NH2:2])C[NH:3]1
bonds: broken N3–H4; formed C1–N3, N2–H4
barrier: 57.1 ± 0.5 kcal/mol
reaction energy: +17.4 ± 0.5 kcal/mol

reactant: C/C=C/[C:1](=N)[CH2:2][NH2:3]
product: C/C=C/[CH:1]=N.[CH2:2]=[NH:3]
bonds: broken C1–C2, N3–H4; formed C1–H4
barrier: 91.8 ± 2.1 kcal/mol
reaction energy: +24.2 ± 0.5 kcal/mol

reactant: CNN=[C:4]=[CH2:3].Cl[C:2]1([Cl:1])CC1
product: CN/N=[C:4](\[Cl:1])[CH2:3][C:2]1(Cl)CC1
bonds: broken Cl1–C2; formed Cl1–C4, C2–C3
barrier: 69.6 ± 0.8 kcal/mol
reaction energy: -46.9 ± 0.7 kcal/mol